Calculated reactions, lowest barriers found (gas phase, no zero-point energy; products apart; closed-shell steps only; machine-learned potential)

C/N=N/Cc1ccccc1
1. CN/N=C/c1ccccc1; ΔE = -4.3 ± 0.7 kcal/mol; barrier 61.3 ± 0.7 kcal/mol
2. C=NNCc1ccccc1; ΔE = +1.5 ± 0.7 kcal/mol; barrier 66.0 ± 0.7 kcal/mol
3. C=NN1CC12C=CC=CC2; ΔE = +45.6 ± 0.7 kcal/mol; barrier 67.2 ± 0.7 kcal/mol
4. CN1N=C[C@@H]2C=CC=C[C@@H]21; ΔE = +16.2 ± 0.7 kcal/mol; barrier 72.1 ± 0.8 kcal/mol
5. C/N=N/C=C1/C=CC=CC1; ΔE = +25.0 ± 0.7 kcal/mol; barrier 96.5 ± 0.7 kcal/mol
C/N=N\CC(F)F
1. C.N#[N+][CH-]C(F)F; ΔE = +5.6 ± 0.5 kcal/mol; barrier 55.1 ± 0.5 kcal/mol
2. C=N/N=C/C(F)F.[H][H]; ΔE = +22.8 ± 0.5 kcal/mol; barrier 68.0 ± 0.5 kcal/mol
3. C=N/N=C\C(F)F.[H][H]; ΔE = +25.1 ± 0.5 kcal/mol; barrier 73.5 ± 0.5 kcal/mol
4. C/N=N\C(F)CF; ΔE = +8.2 ± 0.5 kcal/mol; barrier 81.7 ± 2.1 kcal/mol
C/N=N/CBr
1. CN/N=C/Br; ΔE = +0.7 ± 0.3 kcal/mol; barrier 62.8 ± 0.3 kcal/mol
2. C=NNCBr; ΔE = -3.6 ± 0.3 kcal/mol; barrier 66.8 ± 0.4 kcal/mol
3. C=N/N=C/Br.[H][H]; ΔE = +29.9 ± 0.4 kcal/mol; barrier 88.0 ± 0.3 kcal/mol
C/N=N\CCF
1. CCCF.N#N; ΔE = -65.0 ± 0.4 kcal/mol; barrier 49.8 ± 2.0 kcal/mol
2. C=[N+]=[N-].CCF; ΔE = +5.7 ± 0.4 kcal/mol; barrier 50.6 ± 0.4 kcal/mol
3. C.N#[N+][CH-]CF; ΔE = +7.9 ± 0.4 kcal/mol; barrier 53.3 ± 0.4 kcal/mol
4. C=C/N=N\C.F; ΔE = +10.7 ± 0.4 kcal/mol; barrier 60.4 ± 0.4 kcal/mol
5. C=N/N=C\CF.[H][H]; ΔE = +21.9 ± 0.4 kcal/mol; barrier 69.6 ± 0.5 kcal/mol